Lowest calculated barriers found (electronic energies, gas phase; reactants and products apart; from a machine-learned potential)

reactant: C=CC(=C)C=C=C(F)Cl
product: C=CC1=C/C(=C(/F)Cl)C1
barrier: 31.9 ± 0.6 kcal/mol
reaction energy: -12.4 ± 0.6 kcal/mol

reactant: C=CC(=C)C=C=C(F)Cl
product: C=CC1=C/C(=C(\F)Cl)C1
barrier: 33.5 ± 0.6 kcal/mol
reaction energy: -12.5 ± 0.6 kcal/mol

reactant: C=CC(=C)C=C=C(F)Cl
product: C=C/C(=C/C#CF)CCl
barrier: 49.9 ± 0.6 kcal/mol
reaction energy: 8.5 ± 0.6 kcal/mol

reactant: C=C(NC)ON.CC1=C2C(=S)C12
product: C/N=C(/C[C@]1(C)[C@H]2C(=S)[C@H]21)ON
barrier: 13.8 ± 0.8 kcal/mol
reaction energy: -60.1 ± 0.8 kcal/mol

reactant: C[BH-](C)[OH+]CS
product: CB(C)OCS.[H][H]
barrier: 24.0 ± 0.4 kcal/mol
reaction energy: -19.4 ± 0.4 kcal/mol

reactant: C[BH-](C)[OH+]CS
product: C.CBOCS
barrier: 29.3 ± 0.4 kcal/mol
reaction energy: -24.6 ± 0.4 kcal/mol

reactant: C[BH-](C)[OH+]CS
product: C=[O+][BH-](C)C.S
barrier: 44.6 ± 0.4 kcal/mol
reaction energy: 18.2 ± 0.4 kcal/mol

reactant: C[BH-](C)[OH+]CS
product: C=S.C[BH-](C)[OH2+]
barrier: 50.9 ± 0.4 kcal/mol
reaction energy: 18.7 ± 0.4 kcal/mol

reactant: C[C@]1(S)S[C@@H]1CCl
product: CC(=S)C(S)CCl
barrier: 33.4 ± 0.5 kcal/mol
reaction energy: -1.3 ± 0.5 kcal/mol

reactant: C[C@]1(S)S[C@@H]1CCl
product: CC(=S)SCCCl
barrier: 71.8 ± 0.5 kcal/mol
reaction energy: -7.4 ± 0.5 kcal/mol